Isomers by computed energy, kcal/mol (gas phase, no zero-point energy; best shapes found; from a machine-learned potential, ±0.6 kcal/mol)

O=CCC(Br)CB(O)O < O=CC(Br)CCB(O)O < O/C=C/C(Br)CB(O)O < OB(O)[C@@H]1[C@@H](O)C[C@@H]1Br
0.0, 3.1, 4.7, 10.9

CC1=C(C)C(=O)C1=N < CC1=C(C)C(=O)N[C]1 < CC(=C=N)C(C)=C=O < CC(=C=O)C1(C)C=N1 < C=C1C(=N)C1(C)C=O < C/C([C]O)=C(\C)C#N
0.0, 14.6, 18.1, 34.2, 38.2, 44.6

C[C@@H]1O[C@@]2(C)CC[C@@H]1S2 < C=C1CC[C@@H]([C@H](C)O)S1 < C=C[C@@H]1CC[C@](C)(O)S1 < CCOC1(C)CC=CS1 < C[C-]1CCC2C(C)O[S+]12
0.0, 7.0, 8.2, 15.5, 44.8

N/C=C\CC(Cl)OC=O < N=C[C@@H]1C[C@@H](Cl)OCO1 < N/C=C1\CC(Cl)OCO1 < N=CC(CC=O)OCCl < N=C/C=C/C(Cl)OCO < N=C=CCC(Cl)OCO < N=CC(/C=C/Cl)OCO
0.0, 11.1, 13.5, 18.3, 20.4, 27.4, 28.4